Computed reactions, easiest found (gas phase, no zero-point energy; products apart; closed-shell steps only)

Start: C=CC[SiH2]CB(O)O
1. C[C@H]1C[Si@@H]1CB(O)O; activation energy 232 ± 2 kJ/mol   ΔE 48 ± 2 kJ/mol
2. C=CC[SiH]=C.OBO; activation energy 262 ± 3 kJ/mol   ΔE 239 ± 2 kJ/mol
3. OB1C[SiH2]CCCO1; activation energy 277 ± 2 kJ/mol   ΔE -30 ± 2 kJ/mol
4. OB(O)C[SiH]1CCC1; activation energy 291 ± 9 kJ/mol   ΔE -11 ± 2 kJ/mol

Start: COCC[SiH2]CCO
1. C=C.COCC[SiH2]O; activation energy 161 ± 2 kJ/mol   ΔE -51 ± 2 kJ/mol
2. C=C[SiH2]CCO.CO; activation energy 274 ± 2 kJ/mol   ΔE 71 ± 2 kJ/mol
3. C=C[SiH2]CCOC.O; activation energy 279 ± 2 kJ/mol   ΔE 47 ± 2 kJ/mol
4. C=O.COCC[SiH2]C; activation energy 368 ± 2 kJ/mol   ΔE 65 ± 2 kJ/mol
5. CO.OC1CC[SiH2]C1; activation energy 407 ± 2 kJ/mol   ΔE -12 ± 2 kJ/mol

Start: CC(=O)NC[SiH2]c1ccc(C)cc1
1. C.Cc1ccc([SiH2]CN=C=O)cc1; activation energy 362 ± 4 kJ/mol   ΔE 70 ± 4 kJ/mol

Start: CCC[SiH2]C(F)F
1. CCC[SiH](F)CF; activation energy 207 ± 2 kJ/mol   ΔE -207 ± 2 kJ/mol
2. FC(F)[SiH]1CCC1.[H][H]; activation energy 355 ± 2 kJ/mol   ΔE 127 ± 2 kJ/mol
3. C[C@H]1C[SiH2][C@@H]1F.F; activation energy 406 ± 2 kJ/mol   ΔE 56 ± 2 kJ/mol
4. CC1C[SiH2]1.FCF; activation energy 415 ± 9 kJ/mol   ΔE 141 ± 2 kJ/mol

Start: C[SiH2]CCO
1. C=C.C[SiH2]O; activation energy 162 ± 2 kJ/mol   ΔE -41 ± 1 kJ/mol
2. C=C[SiH2]C.O; activation energy 272 ± 1 kJ/mol   ΔE 50 ± 1 kJ/mol
3. C[SiH]1CC1.O; activation energy 335 ± 1 kJ/mol   ΔE 84 ± 1 kJ/mol
4. C=O.C[SiH2]C; activation energy 370 ± 2 kJ/mol   ΔE 66 ± 1 kJ/mol
5. C[SiH2]CC=O.[H][H]; activation energy 383 ± 2 kJ/mol   ΔE 88 ± 1 kJ/mol

Start: C[SiH2]C(C)C
1. C=CC.C[SiH3]; activation energy 364 ± 2 kJ/mol   ΔE 124 ± 1 kJ/mol
2. C=[SiH]C(C)C.[H][H]; activation energy 381 ± 2 kJ/mol   ΔE 238 ± 2 kJ/mol
3. C[C@H]1C[Si@@H]1C.[H][H]; activation energy 386 ± 2 kJ/mol   ΔE 185 ± 2 kJ/mol
4. C[SiH]=C(C)C.[H][H]; activation energy 388 ± 2 kJ/mol   ΔE 225 ± 2 kJ/mol
5. C=[SiH2].CCC; activation energy 402 ± 2 kJ/mol   ΔE 210 ± 1 kJ/mol
6. C.CC1C[SiH2]1; activation energy 422 ± 2 kJ/mol   ΔE 161 ± 2 kJ/mol
7. CC[SiH](C)C; activation energy 439 ± 8 kJ/mol   ΔE -46 ± 1 kJ/mol